Computed reactions and their energies (electronic energies, gas phase; products apart; closed-shell steps only; from a machine-learned potential, ±0.7 kcal/mol)

Reactant: C[C@H](F)[C@](C)(N)C(=O)CN
Product: C[C@H](F)[C@](C)(N)/C(O)=C\N
Reaction energy: +10.1 kcal/mol

Reactant: C[C@H](F)[C@](C)(N)C(=O)CN
Product: C=C(C(=O)CN)C(C)F.N
Reaction energy: +18.7 kcal/mol

Reactant: C[C@H](F)[C@](C)(N)C(=O)CN
Product: C=C(N)C(=O)CN.CCF
Reaction energy: +23.5 kcal/mol